Calculated reaction path (electronic energies, gas phase; machine-learned potential, ±0.5 kcal/mol)

C/C=C(\C=S)ON → C=C/C(=C\S)ON ([1,5] hydrogen shift)

14
reactant, positions in Å
C -1.905 -0.552 -0.622
C -0.624 0.201 -0.468
C 0.419 -0.147 0.309
C 0.560 -1.303 1.175
S -0.370 -2.634 1.256
O 1.579 0.607 0.438
N 1.558 1.809 -0.335
H -1.770 -1.459 -1.212
H -2.305 -0.876 0.339
H -2.640 0.076 -1.119
H -0.508 1.125 -1.015
H 1.427 -1.229 1.827
H 1.753 2.528 0.355
H 2.393 1.731 -0.906

14
transition state, 27 kcal/mol above the reactant
C -1.760 -0.569 -0.702
C -0.662 0.263 -0.453
C 0.501 -0.174 0.200
C 0.481 -1.220 1.102
S -0.758 -2.356 1.299
O 1.635 0.615 0.304
N 1.546 1.816 -0.468
H -1.595 -1.522 -1.190
H -1.731 -1.352 0.478
H -2.684 -0.081 -0.985
H -0.758 1.332 -0.583
H 1.254 -1.194 1.861
H 1.726 2.545 0.215
H 2.369 1.773 -1.058

14
product, 4 kcal/mol relative to the reactant
C -1.709 -0.171 -0.980
C -0.872 0.518 -0.200
C 0.320 -0.024 0.450
C 0.488 -1.214 1.047
S -0.675 -2.484 1.345
O 1.377 0.858 0.606
N 1.647 1.512 -0.653
H -1.530 -1.210 -1.224
H -1.761 -1.809 0.952
H -2.575 0.304 -1.415
H -1.045 1.574 -0.029
H 1.456 -1.417 1.486
H 1.983 2.421 -0.354
H 2.462 1.020 -1.012

Bond lengths, start to saddle to product (Å; atoms in order): C1–H9 1.09, 1.42, 2.53; S5–H9 2.77, 1.62, 1.34


C/N=C(\Br)C#CC(N)F → CN=C=C=C(Br)C(N)F ([1,3] shift of a group)

15
reactant, positions in Å
C 2.138 -1.107 2.689
N 1.081 -0.957 1.709
C 0.992 0.078 1.008
Br 2.223 1.577 1.128
C -0.022 0.296 0.032
C -0.858 0.532 -0.803
C -1.869 0.825 -1.821
N -1.743 -0.047 -2.922
F -3.128 0.747 -1.204
H 3.114 -1.047 2.207
H 2.030 -2.069 3.177
H 2.081 -0.311 3.433
H -1.778 1.855 -2.161
H -1.797 -1.016 -2.642
H -2.437 0.149 -3.627

15
transition state, 38 kcal/mol above the reactant
C 2.262 -0.843 2.654
N 1.100 -1.291 1.942
C 0.317 -1.038 1.120
Br 1.256 1.587 0.283
C -0.678 -0.919 0.205
C -0.970 -0.020 -0.588
C -1.591 0.841 -1.614
N -1.495 0.243 -2.881
F -2.911 1.053 -1.193
H 3.032 -0.642 1.914
H 2.569 -1.599 3.366
H 1.997 0.092 3.141
H -1.084 1.802 -1.597
H -1.997 -0.630 -2.939
H -1.786 0.870 -3.614

15
product, 7 kcal/mol relative to the reactant
C 1.558 -1.416 3.001
N 0.336 -1.328 2.210
C 0.257 -0.585 1.234
Br 1.377 2.039 -1.399
C 0.050 0.139 0.205
C -0.062 0.928 -0.830
C -1.287 1.066 -1.704
N -1.095 0.404 -2.934
F -2.374 0.564 -0.985
H 2.349 -0.769 2.623
H 1.893 -2.451 2.994
H 1.319 -1.149 4.027
H -1.498 2.118 -1.883
H -0.915 -0.582 -2.802
H -1.881 0.529 -3.553

Changing bonds at start, saddle and product (Å; atoms numbered as listed): C3–Br4 1.94, 2.91, 3.88; Br4–C6 3.78, 2.88, 1.90


CNC1(O)NCN1 → CNC(=O)NCN

16
reactant, positions in Å
C -2.087 -0.466 -0.580
N -0.736 -0.992 -0.478
C 0.298 -0.031 -0.366
O 0.309 0.704 -1.553
N 0.364 0.904 0.799
C 1.688 0.331 1.125
N 1.563 -0.651 0.037
H -2.167 0.131 -1.483
H -2.781 -1.299 -0.656
H -2.388 0.155 0.272
H -0.627 -1.680 0.251
H 0.534 1.602 -1.297
H -0.340 0.702 1.497
H 2.493 1.056 1.006
H 1.756 -0.128 2.111
H 2.268 -0.602 -0.686

16
transition state, 30 kcal/mol above the reactant
C -2.094 -0.753 -1.007
N -0.786 -1.046 -0.457
C 0.173 -0.129 -0.375
O 0.117 0.894 -1.207
N 0.504 1.271 1.037
C 1.719 0.489 1.137
N 1.404 -0.599 0.189
H -1.981 -0.262 -1.966
H -2.634 -1.686 -1.137
H -2.660 -0.099 -0.341
H -0.663 -1.838 0.148
H 0.329 1.582 -0.374
H 0.123 1.536 1.935
H 2.627 1.028 0.842
H 1.880 0.066 2.129
H 2.087 -0.719 -0.551

16
product, -38 kcal/mol relative to the reactant
C -1.729 -1.087 -1.878
N -0.822 -1.230 -0.756
C -0.072 -0.143 -0.393
O -0.240 0.963 -0.876
N 0.676 1.464 2.031
C 1.561 0.737 1.131
N 0.898 -0.414 0.559
H -1.233 -0.665 -2.751
H -2.130 -2.067 -2.122
H -2.553 -0.432 -1.608
H -0.383 -2.125 -0.632
H 0.013 1.995 1.478
H 1.205 2.125 2.584
H 1.919 1.333 0.293
H 2.417 0.383 1.701
H 0.616 -1.100 1.242

Bond lengths, start to saddle to product (Å; atoms in order): C3–N5 1.49, 2.01, 3.00; O4–H12 0.96, 1.10, 2.58; N5–H12 2.22, 1.46, 1.01